Isomers, calculated energies in kcal/mol (gas phase, no zero-point energy; best shapes found; from a machine-learned potential)

| isomer | energy |
|---|---|
| N=CCONCN | 0 |
| NCN1OCC1N | 1 ± 1 |
| NC[N-]OCC=[NH2+] | 49 ± 2 |

| isomer | energy |
|---|---|
| C#CC(C)/C(F)=N/O | 0 |
| C=C1[C@H](C)[C@@]1(F)N=O | 22 ± 1 |
| C=C1[C@H](C)[C@]1(F)N=O | 23 ± 1 |

| isomer | energy |
|---|---|
| C=C1C(=S)N(CC)CC1Cl | 0 |
| CC1=C2SCCN2CC1Cl | 0 |
| CC[N+]1=CC(Cl)C(C)=C1[S-] | 23 ± 1 |
| C=C(C=S)C(Cl)/C=N/CC | 30 ± 1 |
| C=C1C(=S)[NH+](CC)C[C-]1Cl | 66 ± 2 |

| isomer | energy |
|---|---|
| C=C(Cl)[C@]1(N)O[C@H](CC)CS1 | 0 |
| C=C(Cl)C(=N)OC(CC)CS | 4 ± 1 |
| C=C(Cl)C(=N)SCC(O)CC | 5 ± 1 |

| isomer | energy |
|---|---|
| C=C[C@]1(C)CNC(=O)[C@@H]1N | 0 |
| C[C@]1(CN)[C@@H]2CC(=O)[C@@]21N | 34 ± 1 |
| C=CC(C)(CN)C(N)=C=O | 41 ± 1 |
| C[C@H]1NC[C@@]1(C)C(N)=C=O | 45 ± 1 |

| isomer | energy |
|---|---|
| C[C@H]1NC(=O)O[C@@H]1Cl | 0 |
| CC(NC=O)C(=O)Cl | 6 ± 1 |
| CC(C=O)NC(=O)Cl | 11 ± 1 |
| C[C@H]1N=C(O)O[C@@H]1Cl | 15 ± 1 |
| C/C=N/C(=O)OCCl | 22 ± 1 |
| C=CC(Cl)OC(=N)O | 33 ± 1 |

| isomer | energy |
|---|---|
| CC/C(Br)=N\C(C)=N/C | 0 |
| CC/C=N/C(C)=N\CBr | 1 ± 1 |
| C=N/C(C)=N\C(Br)CC | 3 ± 1 |
| C=N/C(C)=N\CC(C)Br | 4 ± 1 |

| isomer | energy |
|---|---|
| C=NN1C(F)C(=C)CC1(C)C | 0 |
| C=NN(C(=C)C)C(F)C(=C)C | 20 ± 1 |
| [CH]NN1C(F)C(=C)CC1(C)C | 41 ± 1 |

| isomer | energy |
|---|---|
| O=C(S)C(=O)CSCO | 0 |
| O=C(CSCO)C(O)=S | 3 ± 1 |
| O=C1CSCOC1(O)S | 3 ± 1 |
| O[C@]12CSCO[C@@]1(O)S2 | 10 ± 1 |
| C=C(O)C(O)(S)OC=S | 19 ± 1 |

| isomer | energy |
|---|---|
| C[C@@]12OC[C@@](Cl)(CO1)O2 | 0 |
| CC(=O)OC1(Cl)COC1 | 8 ± 1 |
| C=C(O)OC1(Cl)COC1 | 35 ± 1 |